Calculated reactions (gas phase, electronic energies; machine-learned potential, ±2 kJ/mol)

reactant: [SiH3][CH:1]1C(C=S)=C[CH2:2]1
product: [SiH3]/[CH:1]=C(/C=S)C=[CH2:2]
bonds: broken C1–C2
barrier: 134 kJ/mol

reactant: C(C1=[CH:2]CC1[SiH3:1])=[S:3]
product: C1=C2C(C[CH2:2]2)[SiH2:1][S:3]1
bonds: broken Si1–H4; formed Si1–S3, C2–H4
barrier: 221 kJ/mol

reactant: C1=C([CH:2]=[S:3])C([SiH3:1])C1
product: C1=C2C(C1)[SiH2:1][S:3][CH2:2]2
bonds: broken Si1–H4; formed Si1–S3, C2–H4
barrier: 245 kJ/mol